Lowest calculated barriers found (electronic energies, gas phase; reactants and products apart; from a machine-learned potential)

**Cn1onc(N)c1=N**

| product | barrier (kcal/mol) | reaction energy (kcal/mol) | kind |
|---|---|---|---|
| CN1C(=N)C1(N)N=O | 46.3 ± 2.1 | 31.1 ± 0.7 | [1,3] shift of a group |
| C=NC(=N)C(N)N=O | 64.0 ± 0.6 | 8.9 ± 0.6 |  |
| CN1N/C1=C(\N)N=O | 66.6 ± 0.6 | 48.5 ± 0.6 | [1,5] shift of a group |
| Cn1o[nH]c(=N)c1=N | 69.7 ± 0.6 | 17.7 ± 0.6 | [1,3] hydrogen shift |
| CNO/N=C(/N)C#N | 74.7 ± 0.6 | 18.1 ± 0.6 |  |

**CN1CC(O)=N1**

| product | barrier (kcal/mol) | reaction energy (kcal/mol) | kind |
|---|---|---|---|
| C=C(O)/N=N/C | 32.6 ± 0.4 | -9.5 ± 0.4 | ring opening |
| C=NCC(=N)O | 38.9 ± 2.0 | -34.0 ± 0.4 |  |
| CN1CC(=O)N1 | 52.7 ± 0.4 | -12.1 ± 0.4 | [1,3] hydrogen shift |
| C[N+]1=CC(O)[N-]1 | 56.6 ± 0.5 | 32.4 ± 0.4 | [1,2] hydrogen shift |
| CN(C)N=C=O | 79.7 ± 0.5 | -14.4 ± 0.4 |  |

**CN1OC(C)(C)SS1**

| product | barrier (kcal/mol) | reaction energy (kcal/mol) | kind |
|---|---|---|---|
| CC(C)=O.CN=S=S | 14.2 ± 0.6 | -13.1 ± 0.6 | retro-[3+2] cycloaddition |
| C=C(C)SSN(C)O | 63.9 ± 0.7 | 7.5 ± 0.6 |  |

**CC(OCCN)C(N)=O**

| product | barrier (kcal/mol) | reaction energy (kcal/mol) | kind |
|---|---|---|---|
| CC(OCCN)C(=N)O | 50.6 ± 0.6 | 15.6 ± 0.6 | [1,3] hydrogen shift |
| CC(O)C(=O)NCCN | 88.1 ± 0.6 | -4.3 ± 0.6 |  |
| CCOCCN.N=C=O | 92.8 ± 0.6 | 20.3 ± 0.6 | loss of isocyanic acid |
| C=N.COC(C)C(N)=O | 114.6 ± 0.6 | 26.1 ± 0.6 |  |

**CC1=NNC1(Cl)CCl**

| product | barrier (kcal/mol) | reaction energy (kcal/mol) | kind |
|---|---|---|---|
| C/C(N=N)=C(\Cl)CCl | 32.2 ± 0.6 | -4.0 ± 0.6 | ring opening |
| CC1=NN/C1=C\Cl.Cl | 53.8 ± 0.6 | 19.6 ± 0.6 | loss of hydrogen chloride |
| CC1=NN=C1CCl.Cl | 56.2 ± 0.6 | 37.2 ± 0.6 | loss of hydrogen chloride |
| CC1=NNCC1(Cl)Cl | 59.9 ± 0.6 | -21.2 ± 0.6 |  |
| CC1=[NH+][N-]C1(Cl)CCl | 71.2 ± 0.6 | 29.3 ± 0.6 | [1,2] hydrogen shift |

**C=C(F)CCN.NC(=S)C(=O)S**

| product | barrier (kcal/mol) | reaction energy (kcal/mol) | kind |
|---|---|---|---|
| CC(F)(CCN)OC(=S)C(N)=S | 26.5 ± 0.8 | -12.3 ± 0.8 | addition |
| CC(F)(CCN)SC(=N)C(=O)S | 34.7 ± 0.8 | -3.9 ± 0.8 | addition |
| N=C(SCC(F)CCN)C(=O)S | 36.8 ± 0.8 | -5.2 ± 0.8 | addition |
| NCCC(F)COC(=S)C(N)=S | 44.9 ± 0.8 | -5.9 ± 0.8 | addition |
| C=C(F)CCN.N=C(S)C(=O)S | 48.9 ± 0.8 | 11.2 ± 0.8 | hydrogen shift, carried by another molecule |

**C=CSC(C)(CC)CN**

| product | barrier (kcal/mol) | reaction energy (kcal/mol) | kind |
|---|---|---|---|
| CC/C(C)=C/N.CC=S | 45.4 ± 0.6 | 15.3 ± 0.6 |  |
| C/C=C(/C)CN.CC=S | 46.5 ± 0.7 | 19.9 ± 0.6 |  |
| C=C(CC)CN.CC=S | 48.3 ± 0.7 | 20.6 ± 0.6 |  |
| CC[C@]1(C)CN[C@H](C)S1 | 53.8 ± 0.6 | -19.7 ± 0.6 |  |
| CCC1(C)CNC[CH-][SH+]1 | 60.7 ± 0.7 | 41.8 ± 0.6 |  |
| C=CSC(C)CC.C=N | 110.3 ± 0.6 | 22.5 ± 0.6 |  |

**CC1(N)ON1CO**

| product | barrier (kcal/mol) | reaction energy (kcal/mol) | kind |
|---|---|---|---|
| C/C(N)=[N+](/[O-])CO | 29.1 ± 0.5 | -11.3 ± 0.5 | ring opening |
| CC(=[NH2+])O[N-]CO | 33.9 ± 0.5 | 15.3 ± 0.5 | ring opening |
| C=O.CC1(N)NO1 | 47.2 ± 0.5 | 19.2 ± 0.5 | loss of formaldehyde |
| CC(N)(O)/N=C/O | 47.5 ± 2.1 | -53.3 ± 0.5 |  |